Calculated barriers (gas phase, no zero-point energy; relative to separate molecules; closed-shell steps only; from a machine-learned potential)

reactant: C[C:1](C)([CH2:2][OH2+:3])[N+:4](=O)[O-]
product: C[C:1](C)([CH2:2][N+:4](=O)[O-])[OH2+:3]
bonds: broken C1–N4, C2–O3; formed C1–O3, C2–N4
barrier: 22.2 ± 0.6 kcal/mol

reactant: C/C(=[CH:1]/C)[N:2](C)[S:3][CH2:4][Cl:5]
product: C/C([CH:1](C)[Cl:5])=[N:2]\C.[S:3]=[CH2:4]
bonds: broken N2–S3, C4–Cl5; formed C1–Cl5
barrier: 52.8 ± 0.6 kcal/mol

reactant: C/[CH:1]=C(\Br)[C:2]1([F:3])C=CCS1
product: C[CH:1](/C(Br)=[C:2]1\C=CCS1)[F:3]
bonds: broken C2–F3; formed C1–F3
barrier: 47.5 ± 0.7 kcal/mol

reactant: C/C=C(\Br)[C:1]1([F:2])C=C[CH2:3]S1
product: C/C=C(\Br)[c:1]1cc[cH:3]s1.[FH:2]
bonds: broken C1–F2, C3–H4; formed F2–H4
barrier: 48.3 ± 0.7 kcal/mol

reactant: C/[CH:1]=[C:2](\Br)C1(F)S[CH2:4]C=[CH:3]1
product: C[CH2:1][C@@:2]1(Br)[C@@]2(F)S[CH:4]=C[C@H:3]21
bonds: broken C4–H5; formed C1–H5, C2–C3
barrier: 52.6 ± 0.7 kcal/mol

reactant: C/[CH:1]=[C:2](\Br)C1(F)SC[CH:4]=[CH:3]1
product: C[C@H:1]1[C@@:2]2(Br)[C@@]3(F)SC[C@@H:4]1[C@H:3]32
bonds: formed C1–C4, C2–C3
barrier: 62.4 ± 0.8 kcal/mol

reactant: F[C:2]1(/C(Br)=C/[CH3:1])C=CC[S:3]1
product: F[C:2](/C=C\C[SH:3])=C(\Br)C=[CH2:1]
bonds: broken C1–H4, C2–S3; formed S3–H4
barrier: 69.3 ± 0.7 kcal/mol

reactant: CC/[CH:4]=C1\OOC1=[CH2:3].NC1[CH:1]=[C:2]1C=O
product: CC[C@H:4]1C2=C(OO2)[CH2:3][C@H:1]2[C@H](N)[C@:2]21C=O
bonds: formed C1–C3, C2–C4
barrier: 10.5 ± 1.0 kcal/mol

reactant: CC/[CH:4]=C1\OOC1=[CH2:3].NC1[CH:1]=[C:2]1C=O
product: CC[C@H:4]1C2=C(OO2)[CH2:3][C@:2]2(C=O)[C@@H](N)[C@@H:1]21
bonds: formed C1–C4, C2–C3
barrier: 13.1 ± 1.0 kcal/mol

reactant: C=C1OO/[C:3]1=C\[CH2:4]C.NC1[CH:1]=[C:2]1C=O
product: C=C1OO[C@:3]1(/C=[CH:4]/C)[C@:2]1(C=O)[C@@H](N)[CH2:1]1
bonds: broken C4–H5; formed C1–H5, C2–C3
barrier: 24.6 ± 1.0 kcal/mol

reactant: CC/[CH:4]=C1\OOC1=[CH2:3].NC1C=C1[CH:1]=[O:2]
product: CC[C@H:4]1C2=C(OO2)[CH2:3][O:2][C@H:1]1C1=C[C@@H]1N
bonds: formed C1–C4, O2–C3
barrier: 28.0 ± 1.0 kcal/mol

reactant: CC(Cl)(CBr)C([OH:1])=[S:2]
product: CC(Cl)(CBr)C(=[O:1])[SH:2]
bonds: broken O1–H3; formed S2–H3
barrier: 31.5 ± 0.6 kcal/mol

reactant: OC(=S)[C:2](CBr)([CH3:1])[Cl:3]
product: OC(=S)[C:2](CBr)=[CH2:1].[ClH:3]
bonds: broken C1–H4, C2–Cl3; formed Cl3–H4
barrier: 59.6 ± 0.6 kcal/mol

reactant: C[C:1](C(O)=S)([Cl:2])[CH2:3]Br
product: C/[C:1](C(O)=S)=[CH:3]/Br.[ClH:2]
bonds: broken C1–Cl2, C3–H4; formed Cl2–H4
barrier: 62.0 ± 0.6 kcal/mol

reactant: OC(=S)[C:2](Cl)([CH3:1])[CH2:3][Br:4]
product: OC(=S)[C:2](Cl)([CH2:3][CH3:1])[Br:4]
bonds: broken C1–C2, C3–Br4; formed C1–C3, C2–Br4
barrier: 70.1 ± 0.6 kcal/mol

reactant: C[C:1](Cl)([CH2:2][Br:3])[C:4](O)=S
product: C[C:1](Cl)([CH2:2][C:4](O)=S)[Br:3]
bonds: broken C1–C4, C2–Br3; formed C1–Br3, C2–C4
barrier: 74.0 ± 0.6 kcal/mol

reactant: C/C(=C/[O:2][NH2:3])N=C=[CH:1]C
product: C/C(=C/[O-:2])[N+]#C[CH:1](C)[NH2:3]
bonds: broken O2–N3; formed C1–N3
barrier: 45.7 ± 0.8 kcal/mol

reactant: C/[C:3](N=[C:2]=C[CH3:1])=[CH:4]/ON
product: C[C:3]1([CH2:4]ON)N=[C:2]1C=[CH2:1]
bonds: broken C1–H5; formed C2–C3, C4–H5
barrier: 60.7 ± 0.6 kcal/mol

reactant: C/C(=C/ON)N=[C:2]=C[CH3:1]
product: CC(=C/ON)/N=[CH:2]\C=[CH2:1]
bonds: broken C1–H3; formed C2–H3
barrier: 79.0 ± 0.6 kcal/mol

reactant: F[C@@H]1C[C@@H:2]([OH:1])[O:3]1
product: FC(C[CH:2]=[O:1])[OH:3]
bonds: broken O1–H4, C2–O3; formed O3–H4
barrier: 44.8 ± 0.4 kcal/mol

reactant: O[C@@H:1]1[CH2:2][C@@H:3](F)[O:4]1
product: F[CH:3]=[O:4].O[CH:1]=[CH2:2]
bonds: broken C1–O4, C2–C3
barrier: 47.9 ± 0.4 kcal/mol

reactant: CC(C)=N[CH:1]([OH:2])[OH:3]
product: CC(C)=N[CH:1]=[O:3].[OH2:2]
bonds: broken C1–O2, O3–H4; formed O2–H4
barrier: 43.6 ± 0.5 kcal/mol

reactant: C[C:1](C)=N[CH:2](O)[OH:3]
product: C[C:1](C)(/N=[CH:2]/O)[OH:3]
bonds: broken C2–O3; formed C1–O3
barrier: 64.3 ± 0.5 kcal/mol

reactant: C[C:1](C)=[N:2]C(O)[OH:3]
product: C[CH:1](C)[N:2]1C(O)[O:3]1
bonds: broken O3–H4; formed C1–H4, N2–O3
barrier: 98.2 ± 2.1 kcal/mol

reactant: C[N:1](C1=CNO1)[O:2]C(Cl)=C=O
product: C/[N:1]=C1\C=[NH+]O1.O=C=C(Cl)[O-:2]
bonds: broken N1–O2
barrier: 2.8 ± 0.8 kcal/mol

reactant: C[N:1](C1=CNO1)[O:2]C(Cl)=[C:3]=O
product: C[N:1](C1=CNO1)[C:3](=O)C(Cl)=[O:2]
bonds: broken N1–O2; formed N1–C3
barrier: 4.4 ± 0.8 kcal/mol

reactant: CN(OC(Cl)=C=O)C1=C[NH:1][O:2]1
product: CN(OC(Cl)=C=O)C(C=[NH:1])=[O:2]
bonds: broken N1–O2
barrier: 14.3 ± 0.8 kcal/mol

reactant: C[C@H](S)C(=O)[C@:1]([C@H](C)N)([OH:2])[Cl:3]
product: C[C@H](S)C(=O)[C:1]([C@H](C)N)=[O:2].[ClH:3]
bonds: broken C1–Cl3, O2–H4; formed Cl3–H4
barrier: 37.7 ± 0.8 kcal/mol

reactant: C[C@H](N)[C@@](O)(Cl)[C:3](=O)[C@H:1](C)[SH:2]
product: C[C@H](N)[C@@](O)(Cl)[CH:3]=O.C[CH:1]=[S:2]
bonds: broken C1–C3, S2–H4; formed C3–H4
barrier: 79.3 ± 2.2 kcal/mol

reactant: C[C@H](S)C(=O)[C@@:1](Cl)([OH:2])[C@H:3](C)N
product: CC(S)C(=O)/[C:1](Cl)=[C:3](/C)N.[OH2:2]
bonds: broken C1–O2, C3–H4; formed O2–H4
barrier: 85.9 ± 0.8 kcal/mol

reactant: C[C@H](N)[C@@](O)(Cl)[C:3]([C@H]([CH3:1])[SH:2])=[O:4]
product: C[C@H](N)[C@@](O)(Cl)[C@@:3]1([OH:4])[C@H]([CH3:1])[S:2]1
bonds: broken C1–H5, S2–H6; formed C1–H6, S2–C3, O4–H5
barrier: 90.4 ± 0.8 kcal/mol

reactant: C[C@H](S)[C:1](=O)[C@:2](Cl)([C@H](C)N)[OH:3]
product: CC(N)[C:2](Cl)=[O:3].CC(S)[CH:1]=O
bonds: broken C1–C2, O3–H4; formed C1–H4
barrier: 98.2 ± 0.8 kcal/mol

reactant: O[C@@H](C[N:2]=[CH2:1])[Si@@H](O)[NH2:3]
product: O[C@H]1C[NH:2][CH2:1][NH:3][Si@@H]1O
bonds: broken N3–H4; formed C1–N3, N2–H4
barrier: 48.1 ± 0.6 kcal/mol

reactant: N[Si@H](O)[C@H:3]([CH2:2]N=[CH2:1])[OH:4]
product: N([CH3:1])=[CH2:2].N[SiH](O)[CH:3]=[O:4]
bonds: broken C2–C3, O4–H5; formed C1–H5
barrier: 48.4 ± 0.6 kcal/mol

reactant: CCC(OC(CN)[NH2:3])=[C:1]=[O:2]
product: CCC1=[C:1]([OH:2])[NH:3]C(CN)O1
bonds: broken N3–H4; formed C1–N3, O2–H4
barrier: 36.8 ± 0.7 kcal/mol

reactant: CCC(=[C:1]=O)[O:2][CH:3](CN)[NH2:4]
product: CCC([CH:1]=O)=[O:2].NC[CH:3]=[NH:4]
bonds: broken O2–C3, N4–H5; formed C1–H5
barrier: 38.6 ± 0.8 kcal/mol

reactant: CCC(=[C:1]=O)[O:2][CH:3](N)[CH2:4]N
product: CCC([CH:1]=O)=[O:2].N/[CH:3]=[CH:4]/N
bonds: broken O2–C3, C4–H5; formed C1–H5
barrier: 43.6 ± 0.7 kcal/mol

reactant: CCC(=C=O)[O:1][CH:2](CN)[NH2:3]
product: CCC(=C=O)[OH:1].NC[CH:2]=[NH:3]
bonds: broken O1–C2, N3–H4; formed O1–H4
barrier: 49.0 ± 0.7 kcal/mol

reactant: NCC(N)O[C:3](=C=[O:4])[CH2:2][CH3:1]
product: NCC(N)O[C:3]#C[OH:4].[CH2:1]=[CH2:2]
bonds: broken C1–H5, C2–C3; formed O4–H5
barrier: 73.1 ± 0.7 kcal/mol